Isomers, calculated energies in kcal/mol (gas phase, no zero-point energy; best shapes found; ±0.5 kcal/mol)

CS(=O)/C=C/[O-] < [CH2-][S+](O)/C=C/[O-] ≈ CS([O-])=C=CO < C=S([O-])/C=C/O < C[S+](O)/[C-]=C/[O-]
0, 31, 31, 41, 49